Reactions found by calculation (gas phase, no zero-point energy; relative to separate molecules; products apart, ions in contact; closed-shell steps only)

N[C@H:1]1[CH2:2][N:3](O)[C@H:4]1F>>N[CH:1]=[CH2:2].O/[N:3]=[CH:4]/F
broken C1–C4, C2–N3
Ea = 246 ± 9 kJ/mol, ΔE = 49 ± 2 kJ/mol

N[C@@H]1C[N:1]([OH:2])[C@@H:3]1F>>NC1C[N:1]=[C:3]1F.[OH2:2]
broken N1–O2, C3–H4; formed O2–H4
Ea = 286 ± 2 kJ/mol, ΔE = -87 ± 2 kJ/mol

N[C@H]1[C@@H](F)[N:2]([OH:3])[CH2:1]1>>N[C@H]1[C@@H](F)[N:2]=[CH:1]1.[OH2:3]
broken C1–H4, N2–O3; formed O3–H4
Ea = 296 ± 2 kJ/mol, ΔE = -67 ± 2 kJ/mol

N[C@@H]1[C@H](F)[N:2]([OH:3])[CH2:1]1>>N[C@H]([C@H](F)[N:2]=[O:3])[CH3:1]
broken C1–N2, O3–H4; formed C1–H4
Ea = 413 ± 2 kJ/mol, ΔE = 7 ± 2 kJ/mol

N[C@H:1]1C[N:2]([OH:3])[C@H:4]1[F:5]>>N[C:1](C[N:2]=[O:3])=[CH2:4].[FH:5]
broken C1–H6, N2–C4, O3–H7, C4–F5; formed C4–H6, F5–H7
Ea = 418 ± 2 kJ/mol, ΔE = 46 ± 2 kJ/mol

C[C@@]1(O)C(=[CH2:1])[C@@H:2]1[O:3][CH3:4]>>CC1(O)C([CH3:1])=[CH:2]1.[O:3]=[CH2:4]
broken C2–O3, C4–H5; formed C1–H5
Ea = 226 ± 1 kJ/mol, ΔE = 59 ± 1 kJ/mol

C=[C:1]1[C@H:2](OC)[C@:3]1(C)O>>C=[CH:1]/[C:2](OC)=[C:3](\C)O
broken C1–C3, C2–H4; formed C1–H4
Ea = 306 ± 1 kJ/mol, ΔE = -125 ± 1 kJ/mol

CSC[CH:2]([OH:3])[Cl:4].OC1(C=[NH:1])CC1>>CSC[CH:2]=[O:3].OC1(C=[NH2+:1])CC1.[Cl-:4]
broken C2–Cl4, O3–H5; formed N1–H5
Ea = 25 ± 4 kJ/mol, ΔE = -35 ± 4 kJ/mol